Ring closure (ring of 5): 4 computed examples (gas phase, electronic energies; closed-shell steps only; from a machine-learned potential)

barrier, reaction energy in kJ/mol
C=C(CN)C(=C=S)CF → C=C1C[NH2+]C([S-])=C1CF: 10 ± 3, -35 ± 3
[O-]c1coc[n+]1C#CCl → Clc1[c-][n+]2cocc2o1: 44 ± 3, 4 ± 3
C=C(C)N=C=NC → CC1=N[C]N(C)C1: 220 ± 2, 84 ± 2
C=C=NC1=CCN=C1C → CC1=NCC2CC#[N+][C-]12: 235 ± 3, 187 ± 9